Isomers, calculated energies in kcal/mol (gas phase, no zero-point energy; best shapes found; from a machine-learned potential, ±0.6 kcal/mol)

isomer,energy
NC1CSN=C(F)N1,0.0
NC1CS/C(=N/F)N1,35.8
N=CCS/C(N)=N/F,48.4
N=CCSC(=N)NF,59.2
NC(CS)N=C=NF,72.8